Easiest reactions found, calculated (gas phase, electronic energies; products apart; ±2 kJ/mol)

NC#CCC(O)Cl
  Cl.NC#CCC=O   ΔE = 56 kJ/mol   barrier 152 kJ/mol  (loss of hydrogen chloride)
  C=C=CN.O=CCl   ΔE = 56 kJ/mol   barrier 187 kJ/mol
  Cl.NC#C/C=C/O   ΔE = 74 kJ/mol   barrier 197 kJ/mol  (loss of hydrogen chloride)
  N[C]/C=C/C(O)Cl   ΔE = 76 kJ/mol   barrier 303 kJ/mol  ([1,2] hydrogen shift)
  N=C=CCC(O)Cl   ΔE = -43 kJ/mol   barrier 315 kJ/mol